[4+2] cycloaddition: 12 computed examples (gas phase, electronic energies; relative to separate molecules; machine-learned potential)

reaction energy in kcal/mol
- C=C(C)C#CS.Cc1nc(=O)o[nH]1 → CC1=C=C(S)C2(N=C(C)NO2)OC1: 18.0 ± 0.9
- C=CC(C)(S)Cl.CC(C)=CC=O → CC1(C)C=CO[C@@H]([C@@](C)(S)Cl)C1: -29.3 ± 0.8
- C#C/C(O)=C\F.C#COC=C=C → C=C=COC1=CC(F)C(O)=C=C1: -49.9 ± 0.8
- C/C(C#N)=C\N.C=C=NC(=C)C → C=C1N=C(C)CC(/C(C)=C/N)=N1: -41.8 ± 0.8
- C=C(Br)C#CS.CSCC(=O)O → CSCC1(O)OCC(Br)=C=C1S: 11.8 ± 0.8
- C=C(C)C#CS.Cc1nc(=O)o[nH]1 → CC1=C=C(S)C2(C)NOC(=O)N2C1: -8.5 ± 0.9
- C#CC(N)=C=O.C#CC1(O)CC1 → NC1=C=CC=C(C2(O)CC2)C1=O: -57.6 ± 2.2
- C=C(O)/C=N/C.ClC1=CCSS1 → CN1C=C(O)C[C@@]2(Cl)SSC[C@@H]12: -27.5 ± 0.8
- C=C1CC1=C=O.FC1=C(Cl)NC1 → O=C1C2=C(C2)C[C@@]2(F)CN[C@@]12Cl: -43.5 ± 0.8
- C=C1OC(Cl)S1.CC1=NCC=N1 → CC1=N[C@@H]2CN1C[C@]21O[C@H](Cl)S1: -13.5 ± 0.8
- C=C(F)C1=NC1.ClC1COC=N1 → FC1=C2CN2[C@@H]2OC[C@H](Cl)N2C1: -7.0 ± 0.9
- C#C/N=C/SC.C=C(O)C1NN1 → CS[C@@H]1N=C=CC[C@@]1(O)C1NN1: -14.6 ± 0.9